Loss of isocyanic acid: 4 computed examples (electronic energies, gas phase; products apart; closed-shell steps only; from a machine-learned potential, ±2 kJ/mol)

(reaction energy; kJ/mol)
N=C=C=C(N)N=C=O>>N#CC#CN.N=C=O  14
C/N=C(/CF)C1NO1>>C/N=C/CF.N=C=O  -237
COP(=O)(CC(N)=O)OC>>C=P(O)(OC)OC.N=C=O  249
CB(C)CC(N)=O>>CB(C)C.N=C=O  69